Isomers by computed energy, kJ/mol (electronic energies, gas phase; best shapes found; from a machine-learned potential)

CC(=O)CCO  0
OC1CCOC1  44 ± 1
C=C(O)CCO  51 ± 1
CC1(O)CCO1  63 ± 1

CC(=O)C/C=C(\O)CC(=O)O  0
C[C@@]1(O)C[C@@H]1C(=O)CC(=O)O  42 ± 2
CC(=O)CC1C(=O)CC1(O)O  62 ± 2

CC(=O)CP(C)C  0
C=C(O)CP(C)C  51 ± 2
C=C1C[PH](C)(C)O1  113 ± 2

C/C=C\C(F)CC=S  0
C[C@@H]1S[C@@H]2C[C@H](F)[C@H]12  9 ± 2
C[C@H](S)[C@@H]1C=C[C@@H]1F  27 ± 2

C[C@@H]1O[C@@H](O)CP1C  0
CP[C@@H](C=O)[C@H](C)O  47 ± 2
CP[C@@H]1[C@H](C)O[C@H]1O  95 ± 2

CCC(=O)CF  0
CC/C(F)=C\O  56 ± 2
CC/C(O)=C\F  57 ± 2
OC1(CF)CC1  81 ± 2

C=C(C#COCC)C(F)ON  0
CC(=C=C1O[C@@H]1C)[C@@H](F)ON  9 ± 3
CCOC#C/C(=C\F)C[NH2+][O-]  96 ± 3

C=C(CN)c1c[nH]cc1O  0
C=C(CN)C1=C(O)CN=C1  22 ± 3
C/C(CN)=C1/C=NCC1=O  24 ± 3
C=C(CN)C1C=NCC1=O  51 ± 3
NC[C@@H]1C[C@]12C=NCC2=O  57 ± 3
C=C(CN)C1=CN=CC1O  89 ± 3

O=C1C[C@@H]2COC[C@H]2[C@@H](Cl)S1  0
C=C1[C@@H](CO)CC(=O)S[C@@H]1Cl  33 ± 3
C=C1CC(=O)S[C@H](Cl)[C@@H]1CO  36 ± 3
OC1=C[C@@H]2COC[C@H]2[C@@H](Cl)S1  68 ± 3
OC(=S)CC1COC/C1=C/Cl  71 ± 3
O=CC[C@@H]1COC[C@H]1C(=S)Cl  86 ± 3
O=C=C[C@@H]1COC[C@H]1[C@H](S)Cl  111 ± 3

N#[N+]C1=C([O-])OCCC1  0
O=C=C1CCCON=N1  230 ± 3
C=CCC(=C=O)NN=O  259 ± 3